Computed reactant, transition state and product (gas phase, electronic energies; machine-learned potential, ±0.7 kcal/mol)

CS(=O)(=O)OCCCCN → C=CCCN.CS(=O)(=O)O

23
reactant, positions in Å
C -1.280 1.051 0.390
C -0.910 1.031 -1.078
C -0.928 -0.348 -1.733
C 0.182 -1.296 -1.284
O -0.304 0.362 1.221
S 0.863 1.253 1.804
C 1.690 -0.020 2.681
O 0.321 2.203 2.716
O 1.690 1.717 0.738
N 0.262 -2.544 -2.035
H -2.208 0.513 0.574
H -1.390 2.069 0.764
H -1.641 1.672 -1.579
H 0.064 1.503 -1.205
H -1.900 -0.823 -1.563
H -0.837 -0.211 -2.813
H 0.057 -1.549 -0.233
H 1.144 -0.787 -1.366
H 2.016 -0.773 1.971
H 2.543 0.450 3.162
H 1.011 -0.432 3.420
H 0.378 -2.352 -3.023
H -0.603 -3.062 -1.945

23
transition state, 44.3 kcal/mol above the reactant
C -1.844 0.783 0.184
C -1.094 0.900 -0.986
C -0.732 -0.342 -1.788
C 0.120 -1.340 -1.008
O -0.646 0.990 1.878
S 0.742 1.476 1.768
C 1.769 0.118 2.221
O 1.066 2.558 2.634
O 1.041 1.743 0.336
N 0.402 -2.592 -1.697
H -2.092 -0.178 0.609
H -2.383 1.628 0.580
H -1.296 1.804 -1.554
H -0.055 1.300 -0.405
H -1.640 -0.841 -2.138
H -0.184 -0.034 -2.680
H -0.367 -1.584 -0.061
H 1.072 -0.870 -0.755
H 1.556 -0.730 1.578
H 2.801 0.438 2.111
H 1.557 -0.120 3.259
H 0.888 -2.414 -2.566
H -0.460 -3.064 -1.939

23
product, +8.2 kcal/mol relative to the reactant
C -2.022 1.494 -0.747
C -1.134 0.971 -1.596
C -0.966 -0.495 -1.851
C 0.259 -1.047 -1.113
O -0.635 -0.025 2.237
S 0.494 0.834 2.397
C 1.965 -0.104 2.190
O 0.640 1.644 3.552
O 0.546 1.795 1.142
N 0.599 -2.436 -1.376
H -2.710 0.864 -0.199
H -2.091 2.562 -0.588
H -0.456 1.637 -2.121
H -0.127 1.514 0.496
H -1.855 -1.035 -1.522
H -0.849 -0.672 -2.923
H 0.077 -0.945 -0.043
H 1.130 -0.434 -1.354
H 1.901 -0.679 1.271
H 2.808 0.579 2.172
H 2.031 -0.766 3.050
H 0.788 -2.580 -2.359
H -0.172 -3.044 -1.131

Changing bonds at start, saddle and product (Å; atoms numbered as listed): C1–O5 1.46, 2.08, 3.62; C2–H14 1.09, 1.26, 2.38; O9–H14 2.54, 1.39, 0.98


C=C1NC=CC1(C)CO → C=O.Cc1cc[nH]c1C (loss of formaldehyde)

20
reactant, positions in Å
C -0.174 1.088 -1.877
C 0.138 0.899 -0.588
N 0.557 1.892 0.304
C 1.089 1.272 1.444
C 0.854 -0.044 1.440
C 0.076 -0.405 0.196
C 0.629 -1.600 -0.566
C -1.392 -0.658 0.603
O -2.249 -0.869 -0.499
H -0.121 2.066 -2.332
H -0.443 0.250 -2.500
H 0.967 2.737 -0.053
H 1.567 1.875 2.199
H 1.091 -0.733 2.233
H -0.002 -1.837 -1.421
H 0.649 -2.474 0.086
H 1.641 -1.403 -0.914
H -1.735 0.181 1.215
H -1.438 -1.565 1.205
H -2.202 -0.076 -1.044

20
transition state, 28.7 kcal/mol above the reactant
C -0.431 0.913 -1.807
C 0.252 0.793 -0.578
N 0.594 1.795 0.269
C 1.047 1.279 1.483
C 0.962 -0.067 1.441
C 0.318 -0.438 0.176
C 0.593 -1.749 -0.513
C -1.476 -0.501 0.535
O -2.211 -0.417 -0.544
H -0.567 1.915 -2.199
H -0.152 0.183 -2.558
H 0.530 2.771 0.043
H 1.387 1.939 2.261
H 1.242 -0.745 2.230
H -0.163 -1.939 -1.276
H 0.555 -2.564 0.208
H 1.577 -1.755 -0.982
H -1.571 0.312 1.270
H -1.460 -1.487 1.007
H -1.524 0.363 -1.334

20
product, -5.2 kcal/mol relative to the reactant
C -0.403 0.775 -1.910
C 0.217 0.635 -0.565
N 0.222 1.681 0.323
C 0.832 1.310 1.491
C 1.234 0.006 1.349
C 0.845 -0.429 0.047
C 1.101 -1.781 -0.540
C -2.196 -0.398 0.816
O -3.004 0.210 0.153
H 0.095 1.544 -2.501
H -0.328 -0.161 -2.456
H -0.215 2.568 0.157
H 0.929 1.994 2.315
H 1.752 -0.579 2.091
H 0.448 -1.977 -1.390
H 0.927 -2.563 0.198
H 2.131 -1.881 -0.885
H -1.570 0.096 1.573
H -2.058 -1.483 0.698
H -1.460 1.033 -1.830

Bond lengths, start to saddle to product (Å; atoms in order): C6–C8 1.54, 1.83, 3.14; O9–H20 0.96, 1.31, 2.64; C1–H20 2.48, 1.31, 1.09